Calculated reaction energies (gas phase, no zero-point energy; relative to separate molecules; products apart, ions in contact; closed-shell steps only)

Reactions of FC1=C[C]OC1
- C=C(F)C=C=O: reaction energy -42.0 ± 0.4 kcal/mol  (ring opening)
- FC1=C[C@H]2O[C@@H]12: reaction energy +9.2 ± 0.4 kcal/mol
- C#CCF.[C-]#[O+]: reaction energy -20.3 ± 0.4 kcal/mol  (loss of carbon monoxide)
Reactions of ClC#CC1=CCCO1
- O=C(C#CCl)C1CC1: reaction energy +3.6 ± 0.6 kcal/mol  ([1,3] shift of a group)
- ClC#C[C-]1CCC=[O+]1: reaction energy +41.6 ± 2.1 kcal/mol  (hydrogen shift)
- C/C=C\C(=O)C#CCl: reaction energy -0.9 ± 0.6 kcal/mol
- ClC1=C=C=CCCO1: reaction energy +26.7 ± 0.6 kcal/mol  ([1,3] shift of a group)
- C=C[C-](C#CCl)[O+]=C: reaction energy +54.0 ± 2.1 kcal/mol  (ring opening)
- ClC=C=C1C=CCO1: reaction energy -7.8 ± 0.6 kcal/mol  ([1,5] hydrogen shift)
Reactions of O=S(=O)(Cl)CC(F)(F)F.[CH2-][S+](C)C
- C[S+](C)CS(=O)(=O)CC(F)(F)F.[Cl-]: reaction energy -41.3 ± 0.9 kcal/mol  (substitution at sulfur)
- C[S+](C)CCC(F)(F)F.O=S=O.[Cl-]: reaction energy -62.0 ± 0.9 kcal/mol  (loss of chloride)
- C.C=[S+]C.O=S([O-])(Cl)=CC(F)(F)F: reaction energy -2.5 ± 0.9 kcal/mol  (loss of methane)
Reactions of O=C=NC(F)(Cl)OC1=CC1
- O=C1CC1C(=O)/N=C(/F)Cl: reaction energy -21.6 ± 0.7 kcal/mol  ([3,3] sigmatropic shift)
- O=C1CC1C(=O)/N=C(\F)Cl: reaction energy -18.7 ± 0.7 kcal/mol  ([3,3] sigmatropic shift)
- O=C=CCC(=O)/N=C(/F)Cl: reaction energy -39.0 ± 0.7 kcal/mol
- C=C=COC(F)(Cl)N=C=O: reaction energy -19.7 ± 0.7 kcal/mol
- O=C/N=C(\F)Cl.O=C1C=C1: reaction energy +16.3 ± 0.7 kcal/mol
Reactions of C=N/N=C/C(C)CC
- C=NN/C=C(/C)CC: reaction energy +6.1 ± 0.6 kcal/mol  ([1,3] hydrogen shift)
- C/C=C/C.C=NN=C: reaction energy +27.5 ± 0.6 kcal/mol
Reactions of COC1(C)C=C1COP
- C=O.CC1=CC1COP: reaction energy +13.0 ± 0.6 kcal/mol  (loss of formaldehyde)
- C=O.CC1=C(COP)C1: reaction energy +13.0 ± 0.6 kcal/mol  (loss of formaldehyde)
- C=C1C=C1COP.CO: reaction energy +24.5 ± 0.6 kcal/mol  (loss of methanol)
- C.COC1=CC/1=C/OP: reaction energy +28.8 ± 0.6 kcal/mol  (loss of methane)